Computed reactions and barriers (gas phase, electronic energies; products apart; closed-shell steps only)

reactant: O=C(CF)[CH2:1][O:2][N:3]=O
product: O=C(CF)[CH:1]=[O:2].O=[NH:3]
bonds: broken C1–H4, O2–N3; formed N3–H4
reaction energy: 16 ± 1 kcal/mol
barrier: 41 ± 1 kcal/mol

reactant: O=[C:2](CF)[CH2:1][O:3][N:4]=O
product: O=[C:2](CF)[N:4]=O.[CH2:1]=[O:3]
bonds: broken C1–C2, O3–N4; formed C2–N4
reaction energy: 19 ± 2 kcal/mol
barrier: 50 ± 1 kcal/mol

reactant: FC[C:2]([CH2:1][O:4]N=[O:5])=[O:3]
product: FC[C:2]1([O:5]N=[O:4])[CH2:1][O:3]1
bonds: broken C1–O4; formed C1–O3, C2–O5
reaction energy: 19 ± 1 kcal/mol
barrier: 59 ± 1 kcal/mol

reactant: O=C(C[O:2][N:3]=O)[CH2:1]F
product: O=C(C[OH:2])[CH:1](F)[N:3]=O
bonds: broken C1–H4, O2–N3; formed C1–N3, O2–H4
reaction energy: -6 ± 1 kcal/mol
barrier: 60 ± 2 kcal/mol

reactant: O=NO[CH2:1]C(CF)=[O:2]
product: O=NO/[CH:1]=C(\CF)[OH:2]
bonds: broken C1–H3; formed O2–H3
reaction energy: 10 ± 1 kcal/mol
barrier: 68 ± 1 kcal/mol

reactant: O=NOCC(=[O:1])[CH2:2]F
product: O=NOC/C([OH:1])=[CH:2]\F
bonds: broken C2–H3; formed O1–H3
reaction energy: 10 ± 1 kcal/mol
barrier: 70 ± 1 kcal/mol